Loss of acetic acid, calculated reaction energy and barrier (gas phase, no zero-point energy; products apart; closed-shell steps only; from a machine-learned potential, ±0.5 kcal/mol)

reaction energy, barrier in kcal/mol
- C=C(C#COC)OC(C)O → C=C=C=COC.CC(=O)O: -12.4, 44.9
- CC(O)(O)C#CN → C#CN.CC(=O)O: -3.3, 59.1
- C=C(O)OC(C)Cl → C=CCl.CC(=O)O: -6.8, 42.3
- CC(O)(O)N(O)C#CO → CC(=O)O.OC=C=NO: -21.1, 27.8